Calculated reaction path (gas phase, no zero-point energy; ±3 kJ/mol)

CCCC1=CC(=N)C(O)N1 → CCC/C(N)=C/C(=N)C=O

Start (Å)
C -2.7 -1.4 -1.9
C -1.5 -0.5 -1.5
C -1.0 -0.9 -0.0
C 0.1 -0.1 0.4
C 0.2 0.8 1.4
C 1.5 1.3 1.5
N 2.2 2.0 2.4
C 2.2 0.9 0.2
O 3.5 0.4 0.5
N 1.3 -0.2 -0.2
H -3.6 -1.2 -1.2
H -3.1 -1.1 -2.9
H -2.5 -2.4 -1.8
H -0.7 -0.7 -2.2
H -1.8 0.5 -1.5
H -0.8 -1.9 -0.0
H -1.9 -0.7 0.7
H -0.6 1.0 2.2
H 1.7 2.2 3.2
H 2.2 1.7 -0.5
H 3.8 0.9 1.3
H 1.3 -0.4 -1.2

Saddle point (Å), 205 kJ/mol above the start
C -2.5 -1.8 -1.5
C -1.4 -0.8 -1.3
C -0.8 -0.9 0.1
C 0.2 0.1 0.4
C 0.3 1.0 1.4
C 1.5 1.8 1.3
N 1.8 2.9 1.9
C 2.4 1.2 0.2
O 3.3 0.4 0.7
N 1.4 0.1 -0.4
H -3.3 -1.7 -0.8
H -3.0 -1.7 -2.5
H -2.1 -2.8 -1.4
H -0.7 -0.9 -2.0
H -1.9 0.2 -1.4
H -0.4 -1.9 0.2
H -1.6 -0.9 0.9
H -0.5 1.1 2.1
H 1.1 3.1 2.6
H 2.7 1.9 -0.5
H 2.3 -0.5 0.0
H 1.3 0.1 -1.4

Product (Å), 28 kJ/mol from the start
C -2.9 -1.4 -1.3
C -1.6 -0.7 -1.2
C -0.8 -1.0 0.1
C 0.5 -0.3 0.1
C 0.6 0.8 0.9
C 1.7 1.8 1.2
N 1.6 2.8 2.0
C 3.1 1.7 0.6
O 3.5 0.8 -0.1
N 1.4 -0.8 -0.7
H -3.6 -1.2 -0.4
H -3.5 -1.2 -2.2
H -2.8 -2.5 -1.3
H -1.0 -0.9 -2.1
H -1.8 0.4 -1.2
H -0.7 -2.1 0.1
H -1.4 -0.7 0.9
H -0.3 1.1 1.5
H 0.6 2.8 2.4
H 3.7 2.5 1.0
H 2.4 -0.4 -0.7
H 1.3 -1.7 -1.1

Changing bonds at start, saddle and product (Å; atoms numbered as listed): C8–N10 1.45, 1.57, 3.26; O9–H21 0.97, 1.44, 1.82; N10–H21 3.07, 1.17, 1.01